Computed activation energies (electronic energies, gas phase; closed-shell steps only)

product, barrier (kcal/mol)

**CC1(N)NNNN[SiH2]1**
CC(N)(NN=N)[SiH2]N	46.4 ± 0.6
CC(N)(N=N)[SiH2]NN	51.6 ± 2.1
CC(N)(N)[SiH2]NN=N	54.4 ± 0.6
CC(=N)[SiH2]NNNN	57.0 ± 0.6
CC(N)(NN)[SiH2]N=N	60.9 ± 0.6
CC1=NNNN[SiH2]1.N	64.2 ± 0.6
C[C@]1(N)NNN[Si@H]1N	66.3 ± 2.1

**NC(=O)C1C=C(F)C1**
C=C(F)/C=C/C(N)=O	34.2 ± 0.6
N=C(O)C1C=C(F)C1	47.4 ± 0.6
N[C@]1(O)[C@H]2C(F)=C[C@H]21	62.8 ± 0.6
N/C(O)=C1\C=C(F)C1	67.8 ± 0.6
FC1C=CC1.N=C=O	70.8 ± 0.6
O=C1N[C@@]2(F)C[C@@H]1C2	73.9 ± 0.6
FC1=CCC1.N=C=O	88.1 ± 0.6

**C1=C(c2ccncc2)CC1**
C=CC(=C)c1ccncc1	35.3 ± 0.7
C#Cc1ccncc1.C=C	81.8 ± 2.1